Calculated reaction path (electronic energies, gas phase; ±3 kJ/mol)

CC(=O)C1CCCC(=C=N)O1 → CC(=O)/C=C\CCC(=O)C=N

22
reactant, positions in Å
C -1.90 1.84 -0.37
C -0.57 1.82 0.32
O -0.37 2.37 1.37
C 0.58 1.11 -0.41
C 1.64 0.57 0.54
C 1.04 -0.49 1.47
C -0.15 -1.19 0.80
C -0.01 -1.15 -0.69
C 0.02 -2.22 -1.46
N 0.15 -3.24 -2.13
O 0.09 0.10 -1.29
H -2.30 0.82 -0.44
H -2.59 2.47 0.18
H -1.79 2.19 -1.40
H 1.02 1.86 -1.07
H 2.07 1.39 1.10
H 2.42 0.14 -0.08
H 1.81 -1.23 1.71
H 0.72 -0.04 2.40
H -0.24 -2.23 1.13
H -1.08 -0.69 1.08
H -0.73 -3.59 -2.52

22
transition state, 206 kJ/mol above the reactant
C -1.62 2.56 -0.72
C -0.76 1.75 0.22
O -1.13 1.54 1.37
C 0.53 1.29 -0.29
C 1.36 0.28 0.27
C 0.88 -0.50 1.49
C -0.38 -1.35 1.13
C -0.47 -1.41 -0.38
C 0.63 -2.05 -1.02
N 1.26 -2.87 -1.67
O -1.11 -0.57 -1.02
H -2.41 1.90 -1.08
H -2.08 3.38 -0.17
H -1.07 2.94 -1.57
H 0.91 1.80 -1.17
H 2.43 0.50 0.24
H 1.36 -0.63 -0.56
H 1.69 -1.17 1.80
H 0.64 0.16 2.31
H -0.30 -2.35 1.56
H -1.28 -0.87 1.49
H 0.75 -3.69 -2.00

22
product, -66 kJ/mol relative to the reactant
C -1.58 3.52 0.36
C -0.96 2.17 0.62
O -1.30 1.48 1.57
C 0.06 1.73 -0.36
C 0.85 0.65 -0.23
C 0.84 -0.34 0.89
C -0.24 -1.42 0.67
C -0.00 -2.16 -0.61
C 1.18 -3.11 -0.66
N 1.50 -3.75 -1.70
O -0.67 -2.00 -1.61
H -2.13 3.49 -0.58
H -2.25 3.78 1.17
H -0.80 4.27 0.25
H 0.18 2.35 -1.24
H 1.55 0.46 -1.04
H 1.76 -3.26 0.25
H 1.82 -0.81 0.97
H 0.62 0.15 1.83
H -0.20 -2.13 1.50
H -1.22 -0.96 0.64
H 0.84 -3.49 -2.44

Changing bonds at start, saddle and product (Å; atoms numbered as listed): C4–O11 1.43, 2.59, 4.01; C5–H17 1.09, 1.23, 4.04; C9–H17 3.64, 1.67, 1.09


CO[C@H]1C=C[C@@H](N)C=C1 → C=O.NC1C=CC=CC1 (loss of formaldehyde)

20
reactant, positions in Å
C -1.19 -0.78 -0.41
C -1.35 -0.27 0.81
C -0.72 1.01 1.28
C 0.16 1.62 0.23
C 0.31 1.12 -1.00
C -0.41 -0.10 -1.49
N 0.05 0.87 2.52
O 0.49 -1.00 -2.14
C 1.48 -1.53 -1.29
H -1.65 -1.72 -0.68
H -1.94 -0.81 1.55
H -1.52 1.72 1.51
H 0.70 2.51 0.54
H 0.97 1.61 -1.70
H -1.09 0.20 -2.30
H 0.78 0.17 2.38
H -0.54 0.52 3.26
H 1.04 -2.12 -0.48
H 2.10 -2.18 -1.91
H 2.10 -0.75 -0.86

20
transition state, 191 kJ/mol above the reactant
C -1.53 -0.65 -0.63
C -1.37 -0.38 0.67
C -0.46 0.71 1.15
C 0.41 1.22 0.03
C -0.07 1.21 -1.29
C -0.83 0.11 -1.65
N 0.39 0.34 2.28
O 0.77 -1.14 -1.81
C 1.47 -1.12 -0.73
H -2.18 -1.46 -0.95
H -1.92 -0.94 1.42
H -1.07 1.56 1.50
H 1.13 1.97 0.32
H 0.42 1.80 -2.05
H -1.11 -0.03 -2.68
H 0.89 -0.51 2.06
H -0.17 0.14 3.10
H 1.23 -1.85 0.05
H 2.55 -0.93 -0.86
H 1.22 0.02 -0.13

20
product, 28 kJ/mol relative to the reactant
C -1.56 -0.58 -0.37
C -1.27 -0.39 0.93
C -0.42 0.77 1.37
C 0.61 1.11 0.30
C 0.02 1.13 -1.08
C -1.00 0.32 -1.38
N 0.27 0.59 2.65
O 1.34 -2.39 -2.90
C 1.52 -1.69 -1.93
H -2.21 -1.38 -0.68
H -1.70 -1.03 1.69
H -1.08 1.64 1.49
H 1.08 2.07 0.55
H 0.47 1.76 -1.83
H -1.40 0.29 -2.39
H 0.84 -0.25 2.61
H -0.40 0.45 3.39
H 1.01 -1.87 -0.98
H 2.22 -0.83 -1.96
H 1.41 0.36 0.34

Changing bonds at start, saddle and product (Å; atoms numbered as listed): C6–O8 1.43, 2.04, 3.88; C9–H20 1.09, 1.31, 3.06; C4–H20 3.25, 1.46, 1.10